Calculated reactions, lowest barriers found (electronic energies, gas phase; relative to separate molecules; ±3 kJ/mol)

reaction, barrier, reaction energy (kJ/mol)
C[Si]1(S)CC1.N/C(=C/P)CF>>C[Si@@]1(S)CC[C@](N)(CF)[C@@H]1P,133,-230